Isomers by computed energy, kcal/mol (gas phase, electronic energies; best shapes found)

isomer,energy
CC1=CCC(=N)CO1,0.0
CC1=CCC(N)=CO1,0.1 ± 0.6
C=C1OCC(=N)C1C,4.4 ± 0.6
C=C(N)C1CCC1=O,4.9 ± 0.6
C=C1CCC(=N)CO1,5.0 ± 0.6
C=C1OC[C@]2(N)C[C@H]12,14.8 ± 0.6
C#C[C@H]1C[C@@]1(N)CO,39.7 ± 0.6
C=C(OC)C1CC1=N,42.9 ± 0.6

isomer,energy
C=C[SiH]1C=CSCN1,0.0
C=C[SiH](CC=S)N=C,20.3 ± 0.6
C1N[Si@H]2[C@H]3[C@H](C[C@H]32)S1,27.8 ± 0.6
C=C[SiH](/C=C\[S-])[NH+]=C,33.3 ± 0.6
C=C/[Si-]=[NH+]\CSC=C,34.6 ± 0.6

isomer,energy
CCC1N=C1CO,0.0
C=C1C(CC)N1O,33.6 ± 0.5
CCC1C(C)=[N+]1[O-],39.4 ± 0.5
C=[C-]/[N+](O)=C/CC,57.4 ± 0.5

isomer,energy
N#CCS,0.0
C1=NCS1,18.2 ± 0.3
[C-]#[N+]CS,22.8 ± 0.3
SC1C=N1,41.0 ± 0.3
C=N[C]S,42.5 ± 0.3

isomer,energy
CCC(=N)CCl,0.0
CC/C(C)=N\Cl,17.3 ± 0.4
C=C(CC)NCl,29.7 ± 0.4

isomer,energy
C[C@H](CP)[C@](C)(Br)PCO,0.0
C=[PH](O)C(C)(Br)C(C)CP,0.0
C[C@@H](Br)[C@@](C)(CP)PCO,2.3 ± 0.7
CC(C(C)CP)=[PH](Br)CO,8.1 ± 0.7